Loss of hydrogen sulfide: 6 computed examples (gas phase, no zero-point energy; products apart; closed-shell steps only; machine-learned potential)

reaction energy, barrier in kcal/mol
- C/N=C(\C)[C@@](C)(S)[C@@H](C)O → C=C(/C(C)=N/C)C(C)O.S: 19 ± 1, 59 ± 1
- CC(C)(S)CO → C=C(C)CO.S: 22 ± 1, 62 ± 1
- CC(C)(S)CO → CC(C)C=O.S: 11 ± 1, 70 ± 1
- NC1=CC(CS)CCC1 → C=C1C=C(N)CCC1.S: 14 ± 1, 71 ± 1
- CNCC(C)(S)Br → CN/C=C(\C)Br.S: 20 ± 1, 73 ± 2
- C=C(S)CCCC → C#CCCCC.S: 34 ± 1, 85 ± 1